Calculated reactions, lowest barriers found (gas phase, electronic energies; reactants and products apart; closed-shell steps only)

C=NC(O)(P)C1=CCOC1=S

| product | barrier (eV) | reaction energy (eV) |
|---|---|---|
| C=NC(O)(P)C(=C=S)CC=O | 2.19 ± 0.03 | +0.95 ± 0.03 |
| C=NC(=P)C1=CCOC1=S.O | 2.19 ± 0.03 | +0.55 ± 0.03 |
| C=NC(=O)P.S=C1C=CCO1 | 2.73 ± 0.04 | +0.58 ± 0.03 |

CCO/C(CC)=C(\C)C#CN

| product | barrier (eV) | reaction energy (eV) |
|---|---|---|
| C/C=C(OCC)\C(C)=C\[C]N | 2.47 ± 0.03 | +0.74 ± 0.03 |
| CCOC(CC)C(C)=C=C=N | 3.23 ± 0.03 | +0.18 ± 0.03 |
| CCO[C@H]1CC[C@@]1(C)C#CN | 3.56 ± 0.09 | +0.34 ± 0.03 |

O=C/C(S)=N\O.O=C=C(Cl)C=S

| product | barrier (eV) | reaction energy (eV) |
|---|---|---|
| O=C/C(=N\O)SC(=O)/C(Cl)=C/S | 1.35 ± 0.04 | -1.42 ± 0.04 |
| O=C/C(=N\O)S/C(O)=C(/Cl)C=S | 1.40 ± 0.04 | -0.87 ± 0.04 |
| O=C[C@](S)(N=O)C(=O)[C@@H](Cl)C=S | 1.81 ± 0.04 | -0.06 ± 0.04 |